Lowest calculated barriers found (gas phase, no zero-point energy; reactants and products apart; closed-shell steps only; from a machine-learned potential)

product, barrier, reaction energy (kcal/mol)

# [BH3-][NH2+]Cc1ccco1
BNCc1ccco1.[H][H]	43.1 ± 0.6	2.9 ± 0.6
[BH2-]1[NH2+]CC12C=CCO2	64.8 ± 0.6	12.5 ± 0.6
[BH3-][NH2+]C=C=C/C=C\O	84.6 ± 0.6	39.9 ± 0.6
[BH3-][NH2+]/C=C1/C=CCO1	89.4 ± 0.6	15.3 ± 0.6
# CSC(C)(PO)C(C)C
C/C(=P/O)C(C)C.CS	54.2 ± 0.6	16.1 ± 0.6
C=C(PO)C(C)C.CS	67.9 ± 0.6	23.3 ± 0.6
# C=CC1CC(=O)C(=O)C1(C)C
CC(C)=C1OCC=CCC1=O	48.7 ± 0.4	12.3 ± 0.4
C=C(C)C(=O)C(=O)C/C=C\C	54.1 ± 0.4	12.6 ± 0.4
C=CC(CC(O)=C=O)C(=C)C	75.0 ± 0.4	40.4 ± 0.4
C=CC(C=C=O)C(C)(C)C=O	76.2 ± 0.5	22.5 ± 0.4
CC1(C)C(=O)[C@@]2(O)C=C[C@@H]1C2	87.7 ± 2.0	-4.3 ± 0.5
C[C@@]12CCC[C@@H]1CC(=O)C2=O	107.6 ± 0.5	-16.6 ± 0.5
# C/N=N/SC#CN
C=N/N=[S+]\[C-]=C\N	58.6 ± 0.5	16.9 ± 0.5
C=NNSC#CN	65.4 ± 0.5	2.0 ± 0.5
C/N=N/S[C]C=N	73.1 ± 0.5	22.4 ± 0.5
# CC(Cl)(CCBr)SCN
C=N.CC(S)(Cl)CCBr	47.6 ± 0.7	22.4 ± 0.6
C=C(Cl)CCBr.NCS	69.5 ± 2.1	22.7 ± 0.6
CC(CCl)(CBr)SCN	73.3 ± 0.6	1.4 ± 0.6
# C=C/N=C/N=O.O=C=C=CNO
O=N/C=N/C1C/C(=C\NO)C1=O	19.9 ± 2.2	-29.4 ± 0.8
# C[C@H](CS)[C@@](Br)(CCl)[C@@H](C)N
Br.C/C(CS)=C(\CCl)C(C)N	44.6 ± 0.8	16.9 ± 0.8
Br.C[C@H](CS)/C(=C/Cl)[C@@H](C)N	44.7 ± 0.8	18.4 ± 0.8
Br.C/C(N)=C(\CCl)C(C)CS	48.4 ± 0.8	9.6 ± 0.8
C=CN.C[C@H](CS)[C@@H](Br)CCl	77.7 ± 0.8	17.9 ± 0.8
C=S.CC[C@@](Br)(CCl)[C@@H](C)N	81.7 ± 0.8	19.8 ± 0.8
CC=N.C[C@H](CS)[C@@H](Br)CCl	97.1 ± 0.8	14.8 ± 0.8
# CC(=C=CF)N(C)C
C#CC(=C)N(C)C.F	45.0 ± 0.6	10.8 ± 0.6
# CO/N=C(\C)CON
CON/C(C)=C/ON	64.8 ± 0.6	13.6 ± 0.6
# CCC1=C(O)N=CC1(C)C
CCC1(C)C(C)=CN=C1O	45.6 ± 0.7	-7.9 ± 0.7
CCC1=C([O-])[NH+]=CC1(C)C	48.0 ± 0.7	18.4 ± 0.7
C.C=C1C(=O)N=CC1(C)C	68.9 ± 0.7	8.3 ± 0.7
CC[C@@]12C[C@]1(C)CN=C2O	71.0 ± 0.8	0.2 ± 0.7
CC1(C)CN=C(O)C12CC2	77.4 ± 0.7	1.4 ± 0.7
# C[C@@H]1NC[C@@]1(C)CC(C)(C)N
CC(C)=C[C@]1(C)CN[C@H]1C.N	72.8 ± 0.8	12.7 ± 0.8
C=C(C)C[C@]1(C)CN[C@H]1C.N	73.7 ± 0.8	14.3 ± 0.8
C.C/C(N)=C/[C@]1(C)CN[C@H]1C	101.2 ± 2.2	11.8 ± 0.8
CCN1CC1(C)CC(C)(C)N	102.8 ± 2.1	6.3 ± 0.8
# CCN(C)B(C)C#CS
CCN(C)B(C)C=C=S	42.9 ± 0.6	-11.3 ± 0.6
C/C=[N+](/C)[B-](C)=C=CS	61.8 ± 0.6	33.4 ± 0.6
C=C.CNB(C)C#CS	89.2 ± 0.6	20.4 ± 0.6